Calculated relative energies of isomers, eV (electronic energies, gas phase; best shapes found; machine-learned potential, ±0.03 eV)

C=C(CCC)B(O)CBSC < C=C[BH-]1CB(O)C(CC)[S+]1C < C=C1B(O)C[BH-]1[S+](C)CCC
0.00, 0.57, 1.69

---

CC1=C(C)C(C)C(=O)N1 < CC1=NC(=O)[C@@H](C)[C@H]1C < CC1=C(C)C(C)C(O)=N1 < CC1=NC(O)=C(C)C1C < C=C[C@@H](C)[C@H](C)N=C=O < C/C=C(C)\N=C1\OC1C
0.00, 0.24, 0.52, 0.72, 0.84, 2.54

---

CC(Cl)C1=C(OC=O)CC=C1 < C#C[C@@H](C(=O)CC=O)[C@H](C)Cl < C#C[C@@H](C(=C)OC=O)[C@H](C)Cl < C#C[C@@]1([C@H](C)Cl)C[C@H]1OC=O < C=C1OCOC=C=C1C(C)Cl < C=C1O[C@@H](O)C=C=C1[C@H](C)Cl
0.00, 1.46, 1.54, 1.79, 2.46, 2.50

---

CNC[C@@H]1CO[C@H](S)C1 < CNC[C@@H]1COC[C@@H]1S < CNCC(C)COC=S < C=C(CNC)CC(O)S < CNCC(/C=C\S)CO < CNCC(CO)CC=S
0.00, 0.11, 0.15, 0.40, 0.43, 0.45